Easiest reactions found, calculated (electronic energies, gas phase; relative to separate molecules; ±4 kJ/mol)

# C=C(C)C1=CC(=O)OC1=O.CNC
  C=C(C)/C(=C/C(=O)N(C)C)C(=O)O   ΔE = -51 kJ/mol   barrier 69 kJ/mol
  C=C(C)C1(N(C)C)C=C(O)OC1=O   ΔE = +35 kJ/mol   barrier 282 kJ/mol

# CBC.COC(=O)C1=CC(=O)OC1=O
  COC(=O)C1=CC(OB(C)C)OC1=O   ΔE = -193 kJ/mol   barrier 33 kJ/mol
  CBOC(C)(OC)C1=CC(=O)OC1=O   ΔE = -132 kJ/mol   barrier 89 kJ/mol